Calculated reactions, lowest barriers found (electronic energies, gas phase; from a machine-learned potential, ±2 kJ/mol)

# O=C(O)C1=CC1Cc1ccccc1
- C=C1C=CC=C[C@H]1[C@@H]1C=C1C(=O)O: Ea = 202 kJ/mol; ΔE 130 kJ/mol  ([3,3] sigmatropic shift)
- OC(O)=C1C=C1Cc1ccccc1: Ea = 312 kJ/mol; ΔE 145 kJ/mol  ([1,5] hydrogen shift)